Calculated reaction path (gas phase, electronic energies; ±0.6 kcal/mol)

C=C(C)C[C@@H](O)[C@@H](O)F → C=C(C)CC(O)C=O.F (loss of hydrogen fluoride)

Reactant (Å):
C -1.526 0.172 -1.844
O -1.143 -1.003 -2.464
C -0.954 0.181 -0.445
O -1.363 1.399 0.137
C 0.569 0.057 -0.464
F -2.903 0.220 -1.770
C 1.116 0.064 0.936
C 0.985 -1.215 1.709
C 1.654 1.165 1.469
H -1.221 1.061 -2.400
H -1.465 -0.990 -3.366
H -1.397 -0.671 0.083
H -0.806 1.549 0.906
H 0.839 -0.868 -0.974
H 0.974 0.897 -1.031
H 1.353 -1.106 2.726
H -0.055 -1.544 1.753
H 1.547 -2.011 1.217
H 1.759 2.073 0.890
H 2.020 1.175 2.487

Transition state (Å), 45.1 kcal/mol above it:
C -1.219 0.212 -1.978
O -1.014 -0.823 -2.716
C -0.841 0.184 -0.535
O -1.296 1.377 0.053
C 0.690 0.052 -0.465
F -2.981 -0.188 -2.047
C 1.141 0.059 0.970
C 0.935 -1.209 1.743
C 1.657 1.161 1.523
H -1.318 1.204 -2.424
H -2.212 -0.875 -2.669
H -1.312 -0.695 -0.089
H -0.770 1.529 0.845
H 0.975 -0.876 -0.961
H 1.139 0.888 -1.003
H 1.248 -1.094 2.778
H -0.111 -1.514 1.733
H 1.507 -2.023 1.294
H 1.811 2.060 0.942
H 1.958 1.179 2.561

Product (Å), at 2.3 kcal/mol:
C -1.583 0.178 -1.506
O -1.778 -0.879 -2.065
C -0.898 0.266 -0.171
O -1.077 1.585 0.291
C 0.584 -0.096 -0.335
F -2.942 -0.494 -4.391
C 1.295 0.017 0.985
C 1.087 -1.105 1.958
C 2.032 1.092 1.277
H -1.882 1.136 -1.959
H -2.533 -0.727 -3.582
H -1.381 -0.458 0.494
H -0.400 1.758 0.953
H 0.643 -1.112 -0.729
H 1.030 0.585 -1.061
H 1.588 -0.910 2.901
H 0.027 -1.264 2.160
H 1.472 -2.038 1.544
H 2.188 1.879 0.553
H 2.517 1.194 2.238

Bond lengths, start to saddle to product (Å; atoms in order): C1–F6 1.38, 1.81, 3.26; O2–H11 0.96, 1.20, 1.70; F6–H11 2.47, 1.21, 0.94


CN(OCCl)C1CO1 → C/N=C/OC.O=CCl

Reactant (Å):
C 1.692 -0.285 0.898
N 0.730 -0.465 -0.181
O -0.264 -1.432 0.220
C -1.445 -0.961 0.755
Cl -1.307 -0.254 2.416
C 0.146 0.768 -0.608
C -0.366 0.834 -1.972
O 0.894 1.409 -1.620
H 2.488 0.337 0.494
H 1.269 0.185 1.786
H 2.102 -1.257 1.156
H -2.084 -1.831 0.850
H -1.915 -0.185 0.157
H -0.225 1.446 0.158
H -0.302 -0.062 -2.576
H -1.141 1.548 -2.218

Transition state (Å), 43.7 kcal/mol above it:
C 1.864 -0.272 1.006
N 1.249 -0.174 -0.312
O -0.190 -1.653 0.360
C -1.320 -1.096 0.382
Cl -1.754 -0.147 1.937
C 0.552 0.908 -0.516
C -0.816 0.751 -1.632
O 0.387 1.380 -1.835
H 2.832 0.228 0.939
H 1.268 0.190 1.795
H 2.026 -1.317 1.242
H -2.203 -1.688 0.133
H -1.303 -0.189 -0.367
H 0.295 1.635 0.251
H -0.944 -0.161 -2.203
H -1.667 1.402 -1.466

Product (Å), at -54.1 kcal/mol:
C 2.125 -0.051 0.901
N 1.211 -0.263 -0.205
O 0.076 -2.839 1.471
C -0.594 -2.353 0.628
Cl -2.059 -1.411 1.022
C 0.334 0.619 -0.389
C -1.588 1.453 -1.399
O -0.504 0.532 -1.438
H 3.126 0.115 0.506
H 1.850 0.802 1.530
H 2.156 -0.948 1.518
H -0.465 -2.409 -0.452
H -2.316 1.158 -0.644
H 0.201 1.504 0.243
H -2.049 1.423 -2.381
H -1.236 2.465 -1.196

Changing bonds at start, saddle and product (Å; atoms numbered as listed): N2–O3 1.44, 2.17, 3.28; C4–H13 1.09, 1.18, 4.11; C6–C7 1.46, 1.77, 2.33; C7–H13 2.82, 1.65, 1.09


C[SiH](CO)CSCCN → C[Si](C)(O)CSCCN

Reactant (Å):
C -0.533 -2.905 0.865
Si -0.331 -1.235 1.667
C -1.912 -0.763 2.577
O -3.048 -0.736 1.697
C -0.005 0.068 0.353
S 1.578 -0.241 -0.451
C 1.462 0.846 -1.890
C 1.522 2.331 -1.553
N 1.471 3.215 -2.712
H -0.724 -3.683 1.603
H -1.358 -2.899 0.150
H 0.370 -3.171 0.316
H 0.792 -1.259 2.632
H -2.098 -1.419 3.435
H -1.827 0.247 2.980
H -3.210 -1.632 1.396
H -0.810 0.006 -0.385
H -0.030 1.062 0.802
H 0.546 0.611 -2.437
H 2.307 0.572 -2.524
H 2.439 2.534 -1.000
H 0.692 2.591 -0.896
H 0.614 3.073 -3.229
H 2.231 3.007 -3.346

Transition state (Å), 61.5 kcal/mol above it:
C -0.729 -3.042 0.809
Si -0.790 -1.261 1.362
C -1.341 -0.808 3.016
O -2.585 -0.921 1.253
C -0.300 0.062 0.122
S 1.424 -0.139 -0.368
C 1.486 0.954 -1.806
C 1.486 2.436 -1.446
N 1.525 3.344 -2.587
H -0.918 -3.704 1.656
H -1.466 -3.261 0.035
H 0.260 -3.279 0.422
H 0.620 -1.267 2.176
H -1.628 -1.534 3.774
H -1.385 0.222 3.359
H -3.163 -1.691 1.277
H -0.941 -0.032 -0.757
H -0.474 1.048 0.559
H 0.648 0.718 -2.466
H 2.405 0.697 -2.334
H 2.345 2.643 -0.809
H 0.597 2.670 -0.861
H 0.720 3.199 -3.181
H 2.342 3.160 -3.156

Product (Å), at -53.5 kcal/mol:
C -0.860 -3.013 0.648
Si -1.205 -1.261 1.163
C -0.415 -0.904 2.805
O -2.827 -0.956 1.197
C -0.596 -0.053 -0.131
S 1.180 -0.225 -0.393
C 1.440 0.963 -1.730
C 1.358 2.419 -1.286
N 1.547 3.394 -2.353
H -1.262 -3.723 1.373
H -1.305 -3.232 -0.324
H 0.214 -3.187 0.571
H 0.669 -1.013 2.743
H -0.776 -1.589 3.576
H -0.632 0.114 3.128
H -3.369 -1.473 1.791
H -1.123 -0.247 -1.069
H -0.842 0.958 0.197
H 0.719 0.758 -2.523
H 2.436 0.748 -2.123
H 2.109 2.596 -0.517
H 0.388 2.608 -0.825
H 0.844 3.276 -3.071
H 2.444 3.259 -2.800

Changing bonds at start, saddle and product (Å; atoms numbered as listed): Si2–H13 1.48, 1.63, 2.46; C3–O4 1.44, 2.16, 2.90; Si2–O4 2.76, 1.83, 1.65; C3–H13 2.75, 2.18, 1.09